Isomers, calculated energies in kcal/mol (gas phase, electronic energies; best shapes found; ±0.6 kcal/mol)

isomer,energy
BC1=CCCC1,0.0
CCCC1=CB1,13.5
BC#CCCC,20.9
BC(=C=C)CC,26.0
BCCCC#C,31.8
B=C/C=C\CC,32.8

---

isomer,energy
N#CCCCCC=O,0.0
N#CCCC/C=C/O,8.1
N=C1CCCC=CO1,9.8
N=C1CCC1CC=O,21.1
N=C=CCCCC=O,27.3
OC1CCCC=C=N1,35.3

---

isomer,energy
CC1=NCSC1C,0.0
C=C1NCSC1C,12.0
C=N/C(C)=C(/C)S,21.6
C=NC(C)C(C)=S,23.3
C=NC(C)(C)C=S,27.5
C[C-]1[NH+]=CSC1C,39.8

---

isomer,energy
CC1=NCC(C)C(C)=C1CF,0.0
CC1=C(CF)C(C)N(C)C=C1,8.3
CC1=CCN(C)C(C)=C1CF,9.5
C=C1C(CF)=C(C)CCN1C,10.7
CC1=C(CF)[C@]2(C)[C@H](C1)N2C,24.1
CC1=CCN(C)[C@H]2C[C@@]12CF,25.1
C=C/C(C)=C(CF)\C(C)=N\C,26.4
CC1=C(CF)[C-](C)[N+](C)=CC1,32.5
C=[N+]1CCC(C)=C(CF)[C-]1C,33.8